Isomers by computed energy, kcal/mol (gas phase, no zero-point energy; best shapes found; ±0.7 kcal/mol)

[O-][N+]12COCC1CCO2 < O=NOCOCC1CC1 < O=[N+]([O-])COCC1CC1 < [O-]/[N+](O)=C\OCC1CC1
0.0, 2.0, 3.3, 18.3

CS[C@](C)(N)C[C@H](F)N(N)S < CS[C@](C)(N)C[C@H](F)N([NH3+])[S-] < CSC(C)(N)C[C-](F)N([NH3+])S
0.0, 25.1, 73.8